Computed reactant, transition state and product (electronic energies, gas phase; from a machine-learned potential, ±0.5 kcal/mol)

C#CC1(O)CCCC1(C)C → C#CC1=CCCC1(C)C.O (loss of water)

Start (Å)
C 0.43 2.30 2.16
C 0.31 1.67 1.13
C 0.20 0.90 -0.11
O 1.24 1.29 -1.00
C -1.11 1.12 -0.87
C -1.36 -0.18 -1.66
C -0.23 -1.14 -1.24
C 0.24 -0.64 0.13
C -0.76 -1.04 1.21
C 1.62 -1.14 0.51
H 0.54 2.86 3.05
H 2.08 1.26 -0.52
H -0.99 1.99 -1.51
H -1.91 1.33 -0.17
H -1.36 -0.01 -2.73
H -2.33 -0.60 -1.40
H 0.59 -1.08 -1.95
H -0.56 -2.18 -1.20
H -1.76 -0.68 0.99
H -0.46 -0.64 2.18
H -0.80 -2.12 1.28
H 1.98 -0.66 1.42
H 1.59 -2.22 0.69
H 2.35 -0.97 -0.29

Saddle point (Å), 66 kcal/mol above the start
C 0.43 2.24 2.28
C 0.21 1.59 1.28
C -0.11 0.77 0.17
O 1.34 1.41 -1.18
C -1.05 1.12 -0.84
C -1.50 -0.16 -1.53
C -0.35 -1.13 -1.22
C 0.15 -0.72 0.18
C -0.77 -1.30 1.26
C 1.59 -1.11 0.46
H 0.64 2.82 3.14
H 2.07 2.03 -1.10
H 0.01 1.57 -1.43
H -1.72 1.95 -0.67
H -1.65 -0.03 -2.60
H -2.44 -0.52 -1.11
H 0.46 -0.97 -1.93
H -0.64 -2.17 -1.25
H -1.82 -1.03 1.09
H -0.49 -0.93 2.25
H -0.68 -2.38 1.26
H 1.91 -0.74 1.43
H 1.68 -2.20 0.46
H 2.24 -0.69 -0.30

Product (Å), 3 kcal/mol from the start
C 0.52 2.30 2.30
C 0.09 1.60 1.41
C -0.38 0.73 0.39
O 1.68 1.37 -2.19
C -1.21 1.06 -0.61
C -1.53 -0.12 -1.48
C -0.45 -1.14 -1.07
C -0.02 -0.75 0.36
C -0.86 -1.48 1.41
C 1.46 -1.01 0.60
H 0.88 2.92 3.07
H 2.16 2.20 -2.22
H 1.02 1.50 -1.49
H -1.64 2.04 -0.74
H -1.49 0.12 -2.54
H -2.54 -0.48 -1.27
H 0.40 -1.03 -1.74
H -0.80 -2.17 -1.13
H -1.93 -1.36 1.21
H -0.66 -1.07 2.41
H -0.63 -2.54 1.42
H 1.75 -0.70 1.61
H 1.67 -2.08 0.50
H 2.07 -0.47 -0.12

Bond lengths, start to saddle to product (Å; atoms in order): C3-O4 1.43, 2.08, 3.35; C5-H13 1.09, 1.29, 2.44; O4-H13 2.40, 1.36, 0.96


C=C1CC(=S)N(CC)C1 → C=C1C=C(S)N(CC)C1 ([1,3] hydrogen shift)

Start (Å)
C 0.18 -3.10 -0.20
C 0.05 -1.83 0.15
C -0.75 -1.28 1.30
C -0.55 0.22 1.24
S -1.24 1.31 2.27
N 0.28 0.49 0.22
C 0.67 1.83 -0.17
C -0.26 2.40 -1.23
C 0.71 -0.66 -0.55
H 0.79 -3.40 -1.04
H -0.31 -3.88 0.36
H -0.41 -1.65 2.27
H -1.81 -1.51 1.23
H 0.63 2.44 0.73
H 1.69 1.79 -0.53
H -1.28 2.45 -0.85
H 0.06 3.41 -1.50
H -0.25 1.79 -2.13
H 1.80 -0.73 -0.54
H 0.39 -0.57 -1.59

Saddle point (Å), 60 kcal/mol above the start
C 0.20 -3.19 -0.17
C 0.01 -1.90 0.14
C -0.78 -1.31 1.22
C -0.66 0.10 1.08
S -1.13 1.01 2.46
N 0.08 0.45 0.04
C 0.63 1.77 -0.18
C -0.08 2.51 -1.30
C 0.59 -0.74 -0.66
H 0.80 -3.48 -1.03
H -0.24 -3.98 0.42
H -0.68 -0.61 2.61
H -1.73 -1.73 1.53
H 0.53 2.31 0.76
H 1.69 1.66 -0.40
H -1.13 2.65 -1.05
H 0.37 3.49 -1.44
H -0.01 1.97 -2.24
H 1.68 -0.72 -0.63
H 0.27 -0.75 -1.70

Product (Å), 18 kcal/mol from the start
C -0.16 -3.10 -0.58
C -0.15 -1.87 -0.07
C -0.52 -1.44 1.27
C -0.55 -0.09 1.28
S -0.99 0.99 2.59
N -0.27 0.49 0.04
C 0.51 1.72 -0.00
C 0.47 2.35 -1.38
C 0.23 -0.61 -0.81
H 0.12 -3.28 -1.61
H -0.44 -3.96 0.02
H -1.24 0.01 3.46
H -0.81 -2.08 2.08
H 0.10 2.41 0.73
H 1.56 1.51 0.29
H -0.56 2.57 -1.66
H 1.03 3.28 -1.38
H 0.91 1.70 -2.13
H 1.33 -0.53 -0.88
H -0.18 -0.56 -1.81

Bond lengths, start to saddle to product (Å; atoms in order): C3-H12 1.09, 1.55, 2.72; S5-H12 3.07, 1.69, 1.34


C#CC(=C)C(=C)N → C#CC(=C)C(C)=N ([1,3] hydrogen shift)

Start (Å)
C -1.27 -1.67 1.97
C -0.98 -0.81 1.18
C -0.64 0.22 0.24
C -1.44 1.29 0.11
C 0.60 0.06 -0.54
C 1.25 -1.11 -0.60
N 0.99 1.18 -1.28
H -1.53 -2.43 2.66
H -2.34 1.38 0.71
H -1.23 2.06 -0.62
H 0.87 -1.98 -0.08
H 2.16 -1.22 -1.17
H 1.90 1.08 -1.69
H 0.95 2.04 -0.74

Saddle point (Å), 65 kcal/mol above the start
C -1.08 -1.58 2.11
C -0.90 -0.71 1.30
C -0.67 0.31 0.32
C -1.49 1.37 0.21
C 0.48 0.14 -0.59
C 1.24 -1.02 -0.90
N 0.98 1.12 -1.33
H -1.24 -2.35 2.82
H -2.30 1.52 0.90
H -1.34 2.09 -0.58
H 0.79 -2.01 -0.88
H 2.24 -0.98 -0.48
H 1.67 0.11 -1.80
H 0.95 2.07 -0.96

Product (Å), -2 kcal/mol from the start
C -0.48 -1.35 2.27
C -0.53 -0.54 1.37
C -0.55 0.42 0.31
C -1.54 1.32 0.21
C 0.54 0.35 -0.71
C 1.06 -1.01 -1.07
N 1.03 1.38 -1.28
H -0.45 -2.06 3.05
H -2.33 1.36 0.95
H -1.58 2.01 -0.62
H 0.24 -1.65 -1.40
H 1.50 -1.48 -0.19
H 1.80 -0.92 -1.85
H 0.61 2.23 -0.91

Changing bonds at start, saddle and product (Å; atoms numbered as listed): N7-H13 1.01, 1.32, 2.49; C6-H13 2.53, 1.51, 1.08